Easiest reactions found, calculated (gas phase, no zero-point energy; reactants and products apart; machine-learned potential, ±0.6 kcal/mol)

From C=CC(=O)OC.C=[N+]=[N-]
  COC(=O)C1CCN=N1   barrier 8.3 kcal/mol; ΔE = -35.1 kcal/mol  ([3+2] cycloaddition)
  COC(=O)C1CN=NC1   barrier 11.4 kcal/mol; ΔE = -35.8 kcal/mol  ([3+2] cycloaddition)
  COC(=O)C1CC1.N#N   barrier 18.6 kcal/mol; ΔE = -67.6 kcal/mol
  C=CC1(OC)CN=NO1   barrier 25.7 kcal/mol; ΔE = 7.8 kcal/mol  ([3+2] cycloaddition)
  C=NN1CC1C(=O)OC   barrier 27.3 kcal/mol; ΔE = -3.6 kcal/mol  ([2+1] cycloaddition)
  C=CC1(OC)N=NCO1   barrier 32.7 kcal/mol; ΔE = -4.7 kcal/mol  ([3+2] cycloaddition)
  C#[N+][N-]CCC(=O)OC   barrier 35.3 kcal/mol; ΔE = 3.8 kcal/mol  (addition)


From C=[N+]=[N-].CO/C=C/C(=O)OC
  COC(=O)[C@H]1N=NC[C@@H]1OC   barrier 14.2 kcal/mol; ΔE = -28.3 kcal/mol  ([3+2] cycloaddition)
  COC(=O)[C@H]1CN=N[C@@H]1OC   barrier 16.3 kcal/mol; ΔE = -32.1 kcal/mol  ([3+2] cycloaddition)
  C=NN1[C@H](OC)[C@H]1C(=O)OC   barrier 28.4 kcal/mol; ΔE = 1.6 kcal/mol  ([2+1] cycloaddition)
  CO/C=C/C1(OC)CN=NO1   barrier 30.1 kcal/mol; ΔE = 11.4 kcal/mol  ([3+2] cycloaddition)
  CO/C=C/C1(OC)N=NCO1   barrier 36.9 kcal/mol; ΔE = -2.0 kcal/mol  ([3+2] cycloaddition)